Calculated relative energies of isomers, kcal/mol (gas phase, no zero-point energy; best shapes found; from a machine-learned potential)

isomer,energy
O=CCC(=O)Br,0.0
O=C(Br)/C=C/O,0.7 ± 0.4
O=C1CC(Br)O1,1.9 ± 0.4
O=C/C=C(\O)Br,3.8 ± 0.4
C=C(Br)OC=O,12.4 ± 0.4

isomer,energy
CC1(F)CCN=CN1,0.0
CC/N=C\N=C(\C)F,20.7 ± 0.6
C=C(F)CCNC=N,22.8 ± 0.6

isomer,energy
C=C/C=C/CC=O,0.0
C=CC1CCC1=O,1.0 ± 0.3
O=CCC1C=CC1,11.0 ± 0.3

isomer,energy
NC1CC=CO1,0.0
N=CCCC=O,1.8 ± 0.4
N/C=C/CC=O,4.5 ± 0.4
N/C=C/C=C/O,9.0 ± 0.4
N=C[C@@H]1C[C@H]1O,19.0 ± 0.4
N=C[C@@H]1C[C@@H]1O,20.8 ± 0.4
[NH2+]=C/C=C\C[O-],51.8 ± 0.4

isomer,energy
COC/C(C=O)=C\CC(=O)O,0.0
COCC(C=O)/C=C/C(=O)O,3.8 ± 0.4
COC[C@@H]1C(=O)[C@@H]1C=C(O)O,42.7 ± 0.5

isomer,energy
C=CCC(=O)Br,0.0
C=CC(=O)CBr,6.1 ± 0.4
O=C1CC(Br)C1,7.4 ± 0.4
C=C/C=C(/O)Br,14.6 ± 0.4